Addition, calculated barrier and reaction energy (electronic energies, gas phase; relative to separate molecules; closed-shell steps only; machine-learned potential)

(barrier, reaction energy; kJ/mol)
CC(C)=CSS.S=C1C=CPC1>>CC(C)=CSSC1(S)C=CPC1  125 ± 9  -65 ± 4
O/C=N/CPS.O=C=C(Br)OP>>O=C(SPC/N=C/O)C(Br)OP  140 ± 4  -190 ± 4
CC(=O)C1CO1.S>>C[C@@](O)(S)[C@@H]1CO1  158 ± 2  -34 ± 2
CC(=O)CC1CO1.CC(=O)O>>C=C(CC1CO1)OC(C)(O)O  176 ± 2  68 ± 2
Br.Clc1ccc(C2CO2)cc1>>ClC1=CC[C@@](Br)([C@@H]2CO2)C=C1  184 ± 4  59 ± 3
CC#CC1CO1.c1ccoc1>>CC(=C=C1CO1)C1C=COC1  192 ± 2  15 ± 2
BO.c1coc(C2CO2)c1>>BO[C@@H]1CC=C([C@@H]2CO2)O1  229 ± 3  -9 ± 3
C=CC(=C)C.ClCC1CO1>>C/C=C(/C)C[C@@H]1O[C@H]1CCl  238 ± 3  -106 ± 3
S.c1cc(C2CO2)ccn1>>S[C@@H]1CC([C@H]2CO2)=CC=N1  243 ± 3  43 ± 3
Nc1ccccc1.O=CC1CO1>>N=C1C=CC=C[C@@H]1OC[C@H]1CO1  262 ± 4  103 ± 4
CN.Clc1ccc(C2CO2)cc1>>CN[C@@H]1CC([C@@H]2CO2)=CC=C1Cl  262 ± 4  53 ± 4
CSC1CO1.c1c[nH]cn1>>C1=N[C@@H](CS[C@H]2CO2)NC1  267 ± 3  21 ± 3
C#N.CC(=O)NC1CO1>>CC(=O)N(C=N)C1CO1  269 ± 3  -33 ± 3
O=C(O)CC1CO1.P>>O[C@@H](C[C@@H]1CO1)OP  286 ± 2  -4 ± 2
N#CC1CO1.c1ccncc1>>C(=NC1CC=CC=N1)=C1CO1  305 ± 3  213 ± 3